Lowest calculated barriers found (gas phase, no zero-point energy; products apart; closed-shell steps only)

# C[C@@H]1CC[C@]1(C)F

| product | barrier (kcal/mol) | reaction energy (kcal/mol) |
|---|---|---|
| C=C1CCC1C.F | 59 ± 1 | +20 ± 1 |
| C=C(F)CCCC | 69 ± 2 | +1 ± 1 |
| C=CC(C)(F)CC | 69 ± 2 | -1 ± 1 |

# C=C(C)C(S)CCl

| product | barrier (kcal/mol) | reaction energy (kcal/mol) |
|---|---|---|
| CC1(C)SC1CCl | 54 ± 1 | -7 ± 1 |
| C=C(C)C(=C)S.Cl | 62 ± 1 | +14 ± 1 |
| C=C(C)C=S.CCl | 87 ± 1 | +18 ± 1 |
| C=C(C)CC(S)Cl | 96 ± 1 | +1 ± 1 |